Easiest reactions found, calculated (gas phase, no zero-point energy; reactants and products apart; machine-learned potential, ±0.7 kcal/mol)

# CNOC(=S)/C=N\N
- C=N.N/N=C\C(=O)S: Ea = 33.4 kcal/mol   energy change -21.5 kcal/mol
- C=N.N/N=C\C(O)=S: Ea = 67.5 kcal/mol   energy change -19.9 kcal/mol
- CNOC(S)=C=NN: Ea = 72.7 kcal/mol   energy change +35.4 kcal/mol  ([1,3] hydrogen shift)

---

# C=C(O)C(N)Br.O/C=C1\C2SN12
- C[C@](O)([C@@H](N)Br)[C@@]1(C=O)[C@H]2SN21: Ea = 32.0 kcal/mol   energy change -40.4 kcal/mol  (addition)
- N[C@H](Br)C(=O)C[C@]1(CO)[C@@H]2SN21: Ea = 32.0 kcal/mol   energy change -48.8 kcal/mol  (addition)

---

# CCC=C=C(Cl)N(O)C#N
- CCC(C#CCl)N=C=NO: Ea = 40.7 kcal/mol   energy change +12.6 kcal/mol  ([3,3] sigmatropic shift)
- C#CC(Cl)N(O)C#N.C=C: Ea = 60.2 kcal/mol   energy change +31.1 kcal/mol  (loss of ethylene)

---

# CC(Br)[C-]1C/[N+]1=C(/C#N)OC#N
- C[C@H](Br)C1=CN1[C@H](C#N)OC#N: Ea = 50.8 kcal/mol   energy change -0.6 kcal/mol  ([1,3] hydrogen shift)